Isomers, calculated energies in kcal/mol (electronic energies, gas phase; best shapes found; machine-learned potential, ±0.8 kcal/mol)

C[C@H]1CC2=NC=C(Br)[C@@H]2CO1  0
CC1C/C(=N\C#CBr)CCO1  43
CC1CC(NC#CBr)=CCO1  48
C[C@H]1CC2=[NH+][C-]=C(Br)[C@@H]2CO1  50
C=CC/C(=C\CO)NC#CBr  65

C/C=C/C(=S)C(C)C  0
C=C(C)C(=S)C(C)C  1
C=C/C=C(\S)C(C)C  4
CC(C)C(=S)C1CC1  8
CC(C)=C(S)C1CC1  13
CC(C)C(S)=C1CC1  23

CC#CC(C)(CC=O)NOC  0
CC#CC(C)(/C=C\O)NOC  4
C=COC(C)=C=C(C)NOC  15

CC1=C[C@H](Br)C=C(BN)[C@@H]1O  0
CC1=CC(Br)C/C(=C/O)BN1  2
CC#C[C@H](Br)C[C@@H](BN)C=O  27
CC#C[C@H](Br)C[C@H](BN)C=O  29
CC#CC(Br)C/C(BN)=C/O  32
C/C=C1/[C@@H](/C(BN)=C/O)[C@@H]1Br  39
C=C(BN)C(O)C(C)=C=CBr  40

C=C[C@]1(N)CC[C@@H](C)S1  0
C/C=C/C[C@]1(N)S[C@H]1C  11
C=CC(N)(S)C/C=C/C  18
C=CC([NH3+])([S-])C/C=C/C  38

C[C@](CO)(CCF)[C@@H](S)C=O  0
CC(CO)(CCF)COC=S  2
C[C@](CO)(CCF)[C@H](O)C=S  8
C[C@](CO)(CCF)[C@@H]1O[C@H]1S  17
C[C@](CO)(CCF)[C@H](O)[C]S  49